Isomers, calculated energies in kcal/mol (gas phase, no zero-point energy; best shapes found; from a machine-learned potential)

| isomer | energy |
|---|---|
| CC(=N)C1=NOC1 | 0.0 |
| C=C(N=O)C(C)=N | 6.5 ± 2.1 |
| CCC(=C=N)N=O | 10.3 ± 2.1 |
| CC1=C(N=O)CN1 | 16.6 ± 2.1 |
| C=C([NH-])C(C)=[N+]=O | 34.4 ± 2.1 |

---

| isomer | energy |
|---|---|
| NC=C=C(S)CC(N)=O | 0.0 |
| N/C=C(\[C]S)CC(N)=O | 15.2 ± 0.6 |
| C=C(N)OC(N)C#CS | 35.0 ± 0.6 |

---

| isomer | energy |
|---|---|
| CC(=N)CO | 0.0 |
| C/C(N)=C/O | 3.1 ± 0.3 |
| C=C(N)CO | 5.7 ± 0.3 |
| CC1(N)CO1 | 14.2 ± 0.3 |

---

| isomer | energy |
|---|---|
| C/C(Br)=C1/CC[Si]1(C)O | 0.0 |
| CC/C(=C(/C)Br)[Si](C)=O | 15.2 ± 0.6 |
| C/C(Br)=C/CC[Si](C)=O | 17.5 ± 0.6 |